Partners for C=CO: lowest computed barriers found (gas phase, electronic energies; relative to the pair in contact; products in contact; closed-shell steps only; ±0.5 kcal/mol)

| partner | products | barrier (kcal/mol) | reaction energy (kcal/mol) |
|---|---|---|---|
| methaniminium | [NH3+]CCC=O | 1 | -34 |
| acetylium | C=COC(C)=[OH+] | 31 | -18 |
| chloride | C=CCl.[OH-] | 77 | 62 |
| azide ion | OC1C[N-]N=N1 | 42 | 8 |
| bromide | CC=O.[Br-] | 42 | -3 |
| ammonium | CC=[OH+].N | 18 | 17 |